Isomers by computed energy, kcal/mol (electronic energies, gas phase; best shapes found; machine-learned potential, ±0.5 kcal/mol)

isomer,energy
C=C1OC(C)C(=O)C1=O,0
C=CC(=O)C(=O)C(C)=O,0
C=C1OCCC(=O)C1=O,2
C=CC(=O)C(=O)C(=C)O,3
C=C=C(O)C(=O)C(C)=O,16
CC(=O)C(=O)C1=CCO1,22
CC12OCC=C(O1)C2=O,54

isomer,energy
O=C=C(Cc1cccs1)B(O)O,0
O=C=C1CC2(CC=CS2)OB1O,15
C=C=CC(=S)CC(=C=O)B(O)O,46
C=C1SC=CC1OC#CB(O)O,60